[2+1] cycloaddition: 12 computed examples (electronic energies, gas phase; relative to separate molecules; ±2 kJ/mol)

barrier, reaction energy in kJ/mol
- C=C/C=C\C1CC1.C=[N+]=[N-] → C=C[C@H]1[C@@H](C2CC2)N1N=C: 113, -7
- C=C(C)P(C)C.CN=[N+]=[N-] → C/N=N\N1CC1(C)P(C)C: 200, 33
- C=C(C)C=O.C=[N+]=[N-] → C=NN1OC1C(=C)C: 154, 122
- C=C(C)C=O.C=[N+]=[N-] → C=NN1CC1(C)C=O: 119, -9
- C=CC.CN=[N+]=[N-] → C/N=N\N1CC1C: 190, 28
- C=C/C=C\C.C=[N+]=[N-] → C=NN1CC1/C=C\C: 116, -6
- C=CC=C.CN=[N+]=[N-] → C=CC1CN1/N=N\C: 221, 44
- C=CC.C=[N+]=[N-] → C=NN1CC1C: 124, -26
- C/C=C/NC(C)=O.C=[N+]=[N-] → C=NN1[C@H](C)[C@H]1NC(C)=O: 134, -16
- C=CC=C.C=[N+]=[N-] → C=CC1CN1N=C: 118, -6
- C=C(C)OC(F)(F)F.[N-]=[N+]=N → CC1(OC(F)(F)F)CN1N=N: 200, 48
- C=C/C=C\C(=O)O.C=[N+]=[N-] → C=C[C@H]1[C@@H](C(=O)O)N1N=C: 136, -3